Isomers by computed energy, kJ/mol (electronic energies, gas phase; best shapes found; from a machine-learned potential)

| isomer | energy |
|---|---|
| CCC1(C)BN=C(NC)N1N | 0 |
| CNC1=[N+](N)C2(C)[BH-](N1)C2C | 104 ± 3 |
| B/N=C(/NC)N(N)C(=C)CC | 134 ± 3 |
| CC/C(C)=[BH-]/N=C(\N=[NH2+])NC | 227 ± 9 |
| CC[C@]1(C)[BH-]=N[C@@]2([NH2+]C)NN12 | 235 ± 3 |
| CCC1(C)B=[NH+][C-](NC)N1N | 297 ± 3 |

| isomer | energy |
|---|---|
| CCC#[N+][BH2-]Cl | 0 |
| B/N=C(\Cl)CC | 40 ± 2 |
| BN/C(Cl)=C\C | 44 ± 2 |

| isomer | energy |
|---|---|
| C/C=C(\N)CCC(C)NC | 0 |
| C/C=C(/N)[C@@H](C)[C@@H](C)NC | 9 ± 3 |
| CC[C@]1(N)C[C@H]1[C@@H](C)NC | 45 ± 3 |

| isomer | energy |
|---|---|
| S=C1C=CCON1 | 0 |
| SC1=NOCC=C1 | 18 ± 2 |
| SC1=CC=CON1 | 51 ± 2 |

| isomer | energy |
|---|---|
| C=C1C=C/C1=N/C | 0 |
| C=NC1=CCC1=C | 5 ± 2 |
| C=C=C(C=C)N=C | 29 ± 2 |
| C#CCC=C=NC | 66 ± 2 |
| C#[N+][C-]1CCC1=C | 101 ± 2 |
| C=NC1=C(C)C=C1 | 120 ± 2 |
| C1C[C@]23C[C@H]2C3=N1 | 145 ± 2 |

| isomer | energy |
|---|---|
| C=[N+](C)C([O-])=C=S | 0 |
| CN1COC1=C=S | 29 ± 9 |
| C=[N+]1CO/C1=C\[S-] | 45 ± 9 |